Computed reactant, transition state and product (electronic energies, gas phase; ±3 kJ/mol)

CC[C@@H](CO)[Si@H]1CO1 → C=CCC.O[SiH]1CO1

Reactant (Å):
C -1.42 -0.03 -2.20
C -0.38 0.57 -1.26
C -0.25 -0.19 0.06
C 0.15 -1.64 -0.14
O 0.61 -2.09 1.13
Si 1.02 0.56 1.20
C 0.68 2.05 2.16
O 0.74 0.70 2.82
H -2.40 -0.09 -1.72
H -1.53 0.58 -3.10
H -1.15 -1.03 -2.52
H 0.59 0.60 -1.77
H -0.65 1.61 -1.05
H -1.20 -0.16 0.60
H 0.96 -1.70 -0.88
H -0.68 -2.26 -0.49
H 0.98 -2.98 1.06
H 2.40 0.27 0.76
H 1.46 2.71 2.52
H -0.32 2.48 2.23

Transition state (Å), 101 kJ/mol above it:
C -1.20 0.54 -2.44
C -0.16 0.57 -1.32
C -0.52 -0.35 -0.16
C -0.16 -1.72 -0.23
O 0.75 -1.74 1.39
Si 0.88 0.02 1.29
C 0.38 1.51 2.23
O 1.08 0.37 2.91
H -2.18 0.82 -2.06
H -0.93 1.23 -3.24
H -1.28 -0.46 -2.87
H 0.82 0.28 -1.71
H -0.05 1.58 -0.94
H -1.50 -0.16 0.26
H 0.62 -2.02 -0.91
H -0.83 -2.51 0.09
H 1.47 -2.28 1.74
H 2.09 0.20 0.48
H 0.97 2.42 2.26
H -0.62 1.65 2.62

Product (Å), at -77 kJ/mol:
C -1.14 1.27 -2.52
C -0.22 0.62 -1.49
C -0.89 -0.51 -0.78
C -0.45 -1.76 -0.76
O 1.23 -2.00 2.15
Si 1.42 -0.43 1.76
C 0.44 0.93 2.37
O 1.81 0.63 2.95
H -2.05 1.65 -2.05
H -0.65 2.11 -3.02
H -1.44 0.55 -3.29
H 0.69 0.26 -1.97
H 0.08 1.38 -0.76
H -1.81 -0.27 -0.24
H 0.46 -2.04 -1.28
H -0.97 -2.55 -0.23
H 0.84 -2.19 3.01
H 2.19 -0.41 0.52
H 0.41 1.91 1.90
H -0.34 0.80 3.12

Changing bonds at start, saddle and product (Å; atoms numbered as listed): C3-Si6 1.87, 2.05, 3.44; C4-O5 1.43, 1.86, 3.37; O5-Si6 2.69, 1.77, 1.62


C=C(C)C1(C(=C)N)CCCS1 → C=C(C)/C(CCC=S)=C(\C)N

Reactant (Å):
C 0.93 0.27 -2.58
C 0.10 0.54 -1.57
C -1.06 1.46 -1.77
C 0.24 -0.07 -0.18
C 0.08 1.02 0.89
C 1.10 1.73 1.38
N -1.24 1.20 1.37
C -0.76 -1.23 0.04
C -0.30 -1.96 1.28
C 1.20 -2.24 1.11
S 1.85 -0.93 0.01
H 0.75 0.71 -3.55
H 1.78 -0.39 -2.47
H -1.11 1.78 -2.81
H -0.97 2.35 -1.15
H -2.01 0.98 -1.54
H 2.11 1.51 1.11
H 0.92 2.54 2.08
H -1.94 1.20 0.65
H -1.32 2.03 1.93
H -1.78 -0.87 0.13
H -0.70 -1.87 -0.84
H -0.46 -1.32 2.15
H -0.85 -2.89 1.44
H 1.73 -2.22 2.06
H 1.37 -3.19 0.63

Transition state (Å), 263 kJ/mol above it:
C 0.98 0.55 -2.64
C 0.03 0.55 -1.70
C -1.29 1.22 -1.96
C 0.21 -0.10 -0.35
C 0.20 0.92 0.79
C 1.27 0.83 1.74
N -1.07 1.26 1.30
C -0.85 -1.20 -0.03
C -0.32 -1.97 1.20
C 1.20 -1.86 1.19
S 1.73 -1.13 -0.29
H 0.81 1.02 -3.59
H 1.95 0.08 -2.48
H -1.36 1.53 -3.00
H -1.39 2.12 -1.34
H -2.13 0.57 -1.74
H 2.26 0.92 1.28
H 1.16 1.46 2.62
H -1.74 1.55 0.61
H -1.02 1.95 2.04
H -1.82 -0.76 0.18
H -0.93 -1.85 -0.90
H -0.72 -1.53 2.11
H -0.65 -3.01 1.17
H 1.33 -0.34 2.03
H 1.82 -2.66 1.58

Product (Å), at +65 kJ/mol:
C 1.35 0.89 -1.92
C 0.10 0.79 -1.45
C -1.08 1.27 -2.24
C -0.19 0.16 -0.13
C 0.22 0.76 1.01
C 0.89 2.09 1.07
N -0.02 0.24 2.30
C -1.04 -1.09 -0.26
C -0.92 -2.21 0.77
C 0.44 -2.79 0.98
S 1.73 -2.55 0.04
H 1.55 1.34 -2.88
H 2.19 0.52 -1.35
H -0.77 1.66 -3.21
H -1.61 2.05 -1.70
H -1.79 0.46 -2.41
H 0.84 2.62 0.12
H 0.41 2.70 1.84
H 0.11 -0.76 2.38
H 0.55 0.69 2.99
H -2.09 -0.80 -0.29
H -0.81 -1.52 -1.24
H -1.33 -1.91 1.74
H -1.56 -3.04 0.46
H 1.94 1.99 1.34
H 0.53 -3.45 1.84

Bond lengths, start to saddle to product (Å; atoms in order): C4-S11 1.83, 1.84, 3.33; C10-H25 1.09, 1.74, 5.02; C6-H25 4.06, 1.21, 1.09